Lowest calculated barriers found (gas phase, electronic energies; products apart; machine-learned potential, ±0.7 kcal/mol)

From CSB(C)C(Cl)/C(O)=N\N

| product | reaction energy (kcal/mol) | barrier (kcal/mol) |
|---|---|---|
| CSB(C)/C=C(\O)N=N.Cl | 21.5 | 30.8 |
| CSB(C)C(Cl)C(=O)NN | -13.0 | 34.7 |
| CSB(C)O.NN=C=CCl | 11.8 | 42.5 |
| CSB(C)C(Cl)=C=NN.O | 27.7 | 70.6 |